Lowest calculated barriers found (gas phase, no zero-point energy; reactants and products apart; closed-shell steps only)

reaction, barrier, reaction energy (kcal/mol)
C=CC(N)OC(C)=O>>C=CC=N.CC(=O)O,24.0 ± 0.6,+12.9 ± 0.6
C=CC(N)OC(C)=O>>CC(=O)OC/C=C/N,33.0 ± 0.6,+1.0 ± 0.6
C=CC(N)OC(C)=O>>C=C=CN.CC(=O)O,45.1 ± 0.6,+31.2 ± 0.6
C=CC(N)OC(C)=O>>C=C1O[C@H](C)[C@H](N)O1,64.7 ± 0.6,+12.2 ± 0.6
C=CC(N)OC(C)=O>>C=C1OCCC(N)O1,76.5 ± 0.6,+17.3 ± 0.6
C=CC(=C)C(=O)O>>O=C(O)C1=CCC1,42.2 ± 0.3,+7.7 ± 0.3
C=CC(=C)C(=O)O>>C=C=CC.O=C=O,54.8 ± 0.3,+7.4 ± 0.3
C=CC(=C)C(=O)O>>C=CC1(C)OC1=O,59.9 ± 0.3,+25.0 ± 0.3
C=CC(=C)C(=O)O>>C=CC=C.O=C=O,73.0 ± 0.3,-5.4 ± 0.3
CCCC(Cl)OCC>>C=C.CCCC(O)Cl,68.9 ± 0.6,+19.6 ± 0.6
CCCC(Cl)OCC>>C=C.CCOC(C)Cl,95.1 ± 2.1,+25.6 ± 0.6
C=C/C(=C/CC)OC(C)N>>C=CC(=O)CCC.C=CN,40.3 ± 0.7,+9.3 ± 0.7
C=C/C(=C/CC)OC(C)N>>C/C=C(/OC(C)N)C1CC1,78.5 ± 0.7,+10.5 ± 0.7
C=C/C(=C/CC)OC(C)N>>CC/C=C1\O[C@H](N)C[C@@H]1C,102.2 ± 0.7,-19.1 ± 0.7
C=C(NC)/C(=N\C)SC>>C=N/C(SC)=C(\C)NC,42.1 ± 0.7,-1.2 ± 0.6
NC1=CSCOC1>>C=C(N)C=S.C=O,37.7 ± 0.5,+21.0 ± 0.5
NC1=CSCOC1>>CO/C=C(/N)C=S,85.4 ± 2.1,+12.1 ± 0.5
C=C(C)C#CS.CN1C2=C(S)C21>>C=C(C)C1=C(S)C12C(S)=CN2C,-3.3 ± 0.8,-69.0 ± 0.8
C=C(C)C#CS.CN1C2=C(S)C21>>C=C(C)C(=C=S)C1C(S)=CN1C,-2.6 ± 0.8,-88.6 ± 0.8
C=C(/C=C/B(O)O)S(C)=O>>CS(=O)C1=CC(B(O)O)C1,49.6 ± 0.7,+14.0 ± 0.7
C=C(/C=C/B(O)O)S(C)=O>>C=C(CC1OB1O)S(C)=O,78.4 ± 0.7,+32.3 ± 0.7